Calculated reactions, lowest barriers found (gas phase, no zero-point energy; products apart; closed-shell steps only; from a machine-learned potential, ±0.6 kcal/mol)

**C/C=C(\F)C(Cl)(CC)SC**
- CC/C(SC)=C(/F)C(C)Cl: activation energy 36.9 kcal/mol, reaction energy -0.6 kcal/mol  ([1,3] shift of a group)
- C=S.CC/C(F)=C(/Cl)CC: activation energy 46.8 kcal/mol, reaction energy 26.4 kcal/mol
- C=S.CC/C(F)=C(\Cl)CC: activation energy 46.9 kcal/mol, reaction energy 25.5 kcal/mol
- C/C=C(\F)C(C)(CCl)SC: activation energy 68.7 kcal/mol, reaction energy 0.1 kcal/mol

**CCC(=C=O)OCN**
- CC/C(=C\[O-])OC=[NH2+]: activation energy 31.8 kcal/mol, reaction energy 20.9 kcal/mol  ([1,4] hydrogen shift)
- CCC1=C(O)NCO1: activation energy 35.5 kcal/mol, reaction energy -13.2 kcal/mol
- C=N.CCC(=O)C=O: activation energy 40.4 kcal/mol, reaction energy -0.5 kcal/mol
- CCC#CO.NC=O: activation energy 61.8 kcal/mol, reaction energy 12.0 kcal/mol

**CC[C@@H](C)C[C@H](CCl)[C@H](C)Cl**
- C=C[C@@H](CCl)C[C@H](C)CC.Cl: activation energy 56.2 kcal/mol, reaction energy 21.5 kcal/mol  (loss of hydrogen chloride)

**C=NC#CC(N)(F)OC**
- C=NC#CC(=N)OC.F: activation energy 36.9 kcal/mol, reaction energy 6.0 kcal/mol  (loss of hydrogen fluoride)
- C=NC=C=C(N)F.C=O: activation energy 52.8 kcal/mol, reaction energy 18.7 kcal/mol  (loss of formaldehyde)
- C=NC#CC(=N)F.CO: activation energy 58.5 kcal/mol, reaction energy 17.3 kcal/mol  (loss of methanol)
- COCN=C=C=C(N)F: activation energy 65.9 kcal/mol, reaction energy 1.1 kcal/mol  ([1,5] shift of a group)
- C=NC#CC(N)=O.CF: activation energy 73.8 kcal/mol, reaction energy -1.7 kcal/mol  (loss of fluoromethane)